Loss of water, calculated reaction energy and barrier (gas phase, electronic energies; products apart; closed-shell steps only; from a machine-learned potential)

reaction energy, barrier in kcal/mol
- C#C[C@@H](C)[C@@H](C)[C@@H](O)CC → C#CC(C)/C(C)=C/CC.O: +12.9 ± 0.4, 71.0 ± 0.4
- C=N[C@@H]1C[C@@H](O)[C@H](C)S1 → C=N[C@@H]1C=C[C@H](C)S1.O: +14.6 ± 0.6, 69.0 ± 0.6
- O[C@@H]1CC[C@@H](O)C1 → O.OC1C=CCC1: +12.3 ± 0.3, 67.0 ± 0.3
- N[C@@H](O)[C@H]1C=CC1 → N=CC1C=CC1.O: +13.5 ± 0.5, 55.0 ± 0.5
- CC1(O)COCCC1=S → CC1=COCCC1=S.O: +5.7 ± 0.7, 81.8 ± 0.6
- CCC(C)(Br)C(=N)O → CCC(C)(Br)C#N.O: +11.5 ± 0.6, 66.5 ± 0.6